Loss of isocyanic acid: 6 computed examples (gas phase, electronic energies; products apart; closed-shell steps only)

barrier, reaction energy in kJ/mol
CC(=O)C(=N)OC#N → CC(=O)C#N.N=C=O: 83 ± 2, -71 ± 2
C/C(S)=C(/O)OC#N → CC(S)=C=O.N=C=O: 127 ± 2, -57 ± 2
CC(=O)C(=N)OC#N → C=C([O-])C#[NH+].N=C=O: 210 ± 2, +160 ± 2
C/C(S)=C(/O)OC#N → CC([S-])=C=[OH+].N=C=O: 255 ± 2, +130 ± 2
O=C=NN1CCC1Cl → ClC1=NCC1.N=C=O: 281 ± 9, -60 ± 2
CCOCCC(=N)O → CCOCC.N=C=O: 359 ± 2, +16 ± 2